Isomers, calculated energies in kcal/mol (gas phase, electronic energies; best shapes found)

isomer,energy
CC1C=CCC(O)=C1,0.0
CC1C=C(O)C=CC1,1.1 ± 0.3
C[C@H]1[C@H]2CCC(=O)[C@@H]12,1.5 ± 0.3
CCC1C=CC(O)=C1,4.4 ± 0.3
C=CC1C=C(O)CC1,8.2 ± 0.3
C[C@H]1[C@H]2CC=C(O)[C@@H]12,13.5 ± 0.3
C[C@@H]1C[C@@H]1CC=C=O,25.4 ± 0.3

isomer,energy
C1CP2CC1NO2,0.0
NOP1C=CCC1,12.2 ± 0.5
C/C=C\C=P\ON,30.4 ± 0.5
[NH-]O[P+]1=CCCC1,65.8 ± 2.1